[R]CC(N)O (loss of hydrogen): computed barriers against R (gas phase, electronic energies; closed-shell steps only; lowest routes found; machine-learned potential, ±0.5 kcal/mol)

R = isopropyl: CC(C)CC(N)O → CC(C)CC(N)=O.[H][H]

barrier, kcal/mol
NC(O)CCCl → NC(=O)CCCl.[H][H]: 76
CC(N)O → CC(N)=O.[H][H]: 78
NC(O)CC1CC1 → NC(=O)CC1CC1.[H][H]: 78
CC(C)CC(N)O → CC(C)CC(N)=O.[H][H]: 78
CC(C)(C)CC(N)O → CC(C)(C)CC(N)=O.[H][H]: 79
NC(O)CBr → NC(=O)CBr.[H][H]: 79
NC(O)CF → NC(=O)CF.[H][H]: 80
NC(O)CO → NC(=O)CO.[H][H]: 80
NC(O)CCl → NC(=O)CCl.[H][H]: 80
NC(O)CC(F)(F)F → NC(=O)CC(F)(F)F.[H][H]: 80
NC(O)COC(F)(F)F → NC(=O)COC(F)(F)F.[H][H]: 81
NC(O)CCF → NC(=O)CCF.[H][H]: 81
COCCC(N)O → COCCC(N)=O.[H][H]: 81
NCCC(N)O → NCCC(N)=O.[H][H]: 82
CN(C)CC(N)O → CN(C)CC(N)=O.[H][H]: 83
COCC(N)O → COCC(N)=O.[H][H]: 84